Isomers, calculated energies in kJ/mol (gas phase, no zero-point energy; best shapes found; ±2 kJ/mol)

isomer,energy
O=CCC(F)C=O,0
O=CC(F)/C=C\O,27
O=C=CC(O)CF,33
O/C=C\C(F)=C/O,51
O=C[C@@H]1[C@H](O)[C@H]1F,70
O[C@H]1O[C@@H]2[C@@H](F)[C@@H]21,160
O/C=C1/[C@H](O)[C@H]1F,161

isomer,energy
NC(=O)/C=C/[O-],0
N=C([O-])CC=O,39
N=C(O)/C=C/[O-],48
N=C([O-])/C=C/O,89
NC([O-])=C=CO,170

isomer,energy
CC(C)=NC(C)S,0
C=C(C)NC(C)S,7
CC(C)=[NH+]C(C)[S-],79
C=C(C)[NH2+]C(C)[S-],123

isomer,energy
COCCC1(N)CCCO1,0
CCCOC(=N)CCOC,14
COCC/C(N)=C\CCO,50
CCCO/C(N)=C/COC,53

isomer,energy
CC[C@@H]1C[C@H](C)C[C@H]1F,0
C=C(CC)C(F)CCC,70
CCC/C=C(\CC)CF,80

isomer,energy
O=C1OC=CC1S,0
O=C1C(S)=CC1O,106
O=C[C@H]1O[C@H]1C=S,175
O=C1[C@@H](S)[C@@H]2O[C@H]12,192
O=C=CO/C=C/S,202
OC1=COC1C=S,231
O[C@]12S[C@H]1[C@@H]1O[C@@H]12,242
O[C][C@H]1O[C@H]1C=S,378